Computed reactions, easiest found (electronic energies, gas phase; relative to separate molecules)

reaction, reaction energy, barrier (kcal/mol)
CO/C=N\S.SC1=C(Cl)SC1 -> COC(NS)SC1=C(Cl)SC1 | -14.2 ± 0.8 | 16.1 ± 0.8
CO/C=N\S.SC1=C(Cl)SC1 -> CO[C@H](N=S)[C@]1(Cl)SC[C@H]1S | -0.6 ± 2.1 | 32.2 ± 2.2